Isomers, calculated energies in kcal/mol (gas phase, electronic energies; best shapes found; ±0.6 kcal/mol)

| isomer | energy |
|---|---|
| NC1C(=O)CNC1=O | 0.0 |
| N/C=C1/CNC(=O)O1 | 3.5 |
| N/C=C(\O)CN=C=O | 15.6 |
| N[C@H]1C(=O)N=C[C@H]1O | 16.1 |
| N/C=C1/CN=C(O)O1 | 19.2 |
| NC1C(=O)CN1C=O | 26.2 |
| N=CC1(O)CN=C1O | 39.5 |
| N[C@H]1C(=O)N2C[C@]12O | 48.1 |

| isomer | energy |
|---|---|
| NC(=O)CCCN1CP1 | 0.0 |
| N=C(O)CCCN1CP1 | 11.3 |
| N/C(O)=C/CCN1CP1 | 23.0 |